Calculated start, saddle point and product (gas phase, no zero-point energy; machine-learned potential, ±0.7 kcal/mol)

CC(C)(P)C1(N)CCCO1 → CC(C)(P)C(=N)CCCO

26
reactant, positions in Å
C -0.78 -0.33 2.13
C -0.89 0.06 0.65
C -2.15 -0.57 0.05
P -0.95 1.93 0.59
C 0.37 -0.42 -0.11
N 0.49 -1.86 0.02
C 0.40 -0.04 -1.59
C 1.88 0.26 -1.84
C 2.26 0.93 -0.53
O 1.52 0.24 0.47
H -1.64 0.05 2.68
H -0.78 -1.41 2.24
H 0.13 0.08 2.58
H -2.27 -0.31 -1.00
H -2.10 -1.65 0.14
H -3.03 -0.21 0.58
H -2.08 2.05 1.43
H -1.73 2.07 -0.58
H 1.24 -2.18 -0.58
H 0.78 -2.08 0.96
H 0.00 -0.84 -2.21
H -0.19 0.86 -1.77
H 2.05 0.90 -2.70
H 2.45 -0.66 -1.98
H 1.97 1.98 -0.53
H 3.32 0.85 -0.28

26
transition state, 51 kcal/mol above the reactant
C -0.80 -0.44 2.10
C -0.97 -0.02 0.64
C -2.26 -0.62 0.07
P -1.00 1.86 0.64
C 0.18 -0.53 -0.22
N 0.73 -1.75 -0.03
C 0.36 0.05 -1.60
C 1.85 0.19 -1.89
C 2.43 0.85 -0.64
O 1.82 0.23 0.47
H -1.60 -0.01 2.71
H -0.86 -1.52 2.22
H 0.16 -0.10 2.49
H -2.42 -0.33 -0.96
H -2.22 -1.71 0.12
H -3.12 -0.29 0.66
H -2.14 1.95 1.47
H -1.78 2.04 -0.54
H 1.73 -1.03 0.29
H 0.39 -2.17 0.84
H -0.13 -0.62 -2.31
H -0.11 1.03 -1.67
H 2.04 0.77 -2.79
H 2.29 -0.80 -2.02
H 2.19 1.92 -0.62
H 3.51 0.74 -0.59

26
product, 8 kcal/mol relative to the reactant
C -1.38 -1.22 1.99
C -1.15 -0.25 0.83
C -2.33 -0.34 -0.14
P -1.00 1.46 1.61
C 0.18 -0.51 0.13
N 1.16 -1.14 0.65
C 0.33 0.05 -1.27
C 1.72 -0.06 -1.88
C 2.67 1.04 -1.44
O 2.78 1.16 -0.03
H -2.34 -1.02 2.45
H -1.38 -2.25 1.63
H -0.62 -1.13 2.77
H -2.28 0.41 -0.93
H -2.37 -1.33 -0.61
H -3.26 -0.19 0.41
H -2.39 1.62 1.83
H -1.03 2.22 0.42
H 2.63 0.28 0.34
H 0.93 -1.48 1.57
H -0.38 -0.49 -1.90
H -0.00 1.09 -1.28
H 1.64 -0.01 -2.97
H 2.15 -1.04 -1.64
H 2.32 2.00 -1.80
H 3.66 0.86 -1.89

Bond lengths, start to saddle to product (Å; atoms in order): C5–O10 1.44, 1.94, 3.09; N6–H19 1.01, 1.27, 2.07; O10–H19 2.65, 1.28, 0.96